Loss of hydrogen bromide: 12 computed examples (gas phase, no zero-point energy; products apart; closed-shell steps only)

(barrier, reaction energy; kcal/mol)
C[SiH2][C@@H](Cl)[C@]1(C)C[C@@H](Br)O1 | Br.C=C(CC=O)C(Cl)[SiH2]C | 46.4 ± 0.7 | 9.7 ± 0.7
CO[C@@H](N)[C@H](O)/C=C/CBr | Br.C=C/C=C(\O)C(N)OC | 50.6 ± 0.7 | 12.9 ± 0.7
CN1CC[C@@](F)(Br)[C@H](F)O1 | Br.CN1CC=C(F)C(F)O1 | 66.9 ± 0.7 | 21.4 ± 0.7
O=C(O)N(Br)Br | Br.O=C1ON1Br | 52.0 ± 0.5 | 44.9 ± 0.5
CCOCC(Cl)(Br)OC | Br.CCO/C=C(/Cl)OC | 37.9 ± 0.6 | 21.4 ± 0.7
C/C(S)=C(\C)CBr | Br.C=C(C)C(=C)S | 41.8 ± 0.5 | 20.3 ± 0.5
C=C=CC(Br)C(C)(C)C | Br.C#C/C=C/C(C)(C)C | 41.4 ± 0.6 | 19.7 ± 0.7
O=C(Br)CCBr | Br.O=C=CCBr | 42.8 ± 0.4 | 29.6 ± 0.5
C=C1SNOCC1(C)Br | Br.C=C1CONSC1=C | 51.9 ± 2.1 | 22.7 ± 0.7
O=C(Br)CCBr | Br.C=CC(=O)Br | 59.8 ± 0.4 | 20.1 ± 0.4
CC1=C(Br)NCC1=O | Br.CC1=C=NCC1=O | 79.8 ± 2.1 | 80.9 ± 2.1
[SiH3]C1(Br)COP(Cl)C1 | Br.[SiH3]C1=COP(Cl)C1 | 51.7 ± 0.6 | 13.1 ± 0.6